Calculated reactions, lowest barriers found (gas phase, no zero-point energy; reactants and products apart; closed-shell steps only; ±3 kJ/mol)

reactant: C=CCC(O)(F)SC=C
product: C=CCC(=O)F.CC=S
barrier: 130 kJ/mol
reaction energy: 3 kJ/mol

reactant: C=CCC(O)(F)SC=C
product: C=CCC(=O)SC=C.F
barrier: 159 kJ/mol
reaction energy: 0 kJ/mol

reactant: C=CCC(O)(F)SC=C
product: C=CCC(=O)F.C=CS
barrier: 183 kJ/mol
reaction energy: 14 kJ/mol

reactant: C=CCC(O)(F)SC=C
product: C=C/C=C(/O)F.CC=S
barrier: 215 kJ/mol
reaction energy: 82 kJ/mol

reactant: CN(N)C#C[SiH](C)C
product: C[N+](=N)/[C-]=C/[SiH](C)C
barrier: 275 kJ/mol
reaction energy: 90 kJ/mol

reactant: C=CCC(Cl)Cl.FC1=CN=CC1
product: F[C@]12C=N[C@H](C[C@H]1CC(Cl)Cl)C2
barrier: 75 kJ/mol
reaction energy: -151 kJ/mol

reactant: C=CCC(Cl)Cl.FC1=CN=CC1
product: F[C@]12C=N[C@H](C1)[C@H](CC(Cl)Cl)C2
barrier: 82 kJ/mol
reaction energy: -151 kJ/mol

reactant: C=CCC(Cl)Cl.FC1=CN=CC1
product: FC1=CC=NC1CCCC(Cl)Cl
barrier: 124 kJ/mol
reaction energy: -121 kJ/mol

reactant: C=CCC(Cl)Cl.FC1=CN=CC1
product: F[C@H]1CC=N[C@@H]1C/C=C/C(Cl)Cl
barrier: 154 kJ/mol
reaction energy: -117 kJ/mol

reactant: C=CCC(Cl)Cl.FC1=CN=CC1
product: F[C@H]1CC=N[C@@H]1C/C=C\C(Cl)Cl
barrier: 173 kJ/mol
reaction energy: -107 kJ/mol